Easiest reactions found, calculated (gas phase, no zero-point energy; relative to separate molecules; ±0.8 kcal/mol)

C#N.O=C1C=C(CCl)C(=O)N1

| product | barrier (kcal/mol) | reaction energy (kcal/mol) | kind |
|---|---|---|---|
| N=COC1=NC(=O)C=C1CCl | 35.0 | 16.9 | addition |
| N=CC1C(=O)NC(=O)/C1=C/Cl | 35.9 | -9.5 | addition |
| N=COC1=C=C(CCl)C(=O)N1 | 65.0 | 62.0 | addition |
| O=C1NC2=CC1(CCl)N=CO2 | 73.0 | 64.7 | [4+2] cycloaddition |
| O=C1NC2=C(CCl)C1N=CO2 | 75.4 | 67.0 | [4+2] cycloaddition |

---

C#N.C[Si](C)(C)C1=CC(=O)NC1=O

| product | barrier (kcal/mol) | reaction energy (kcal/mol) | kind |
|---|---|---|---|
| C[Si](C)(C)C1=CC(=O)N=C1OC=N | 34.2 | 15.9 | addition |
| C[Si](C)(C)C1=C=C(OC=N)NC1=O | 66.8 | 64.3 | addition |
| C=NOC1=NC(=O)C=C1[Si](C)(C)C | 77.6 | 53.5 | addition |